Calculated reactions, lowest barriers found (electronic energies, gas phase; products apart; closed-shell steps only; from a machine-learned potential)

reactant: O[C@]12N[C@H]1[C@@H]2N=C=C=C=S
product: N=C(O)/C=C\N=C=C=C=S
reaction energy: -2.65 ± 0.03 eV
barrier: 1.14 ± 0.03 eV

reactant: O[C@]12N[C@H]1[C@@H]2N=C=C=C=S
product: N=C/C(O)=C\N=C=C=C=S
reaction energy: -2.41 ± 0.03 eV
barrier: 1.48 ± 0.03 eV

reactant: O[C@]12N[C@H]1[C@@H]2N=C=C=C=S
product: N[C@@H]1C(=O)[C@H]1N=C=C=C=S
reaction energy: -1.00 ± 0.03 eV
barrier: 2.15 ± 0.03 eV

* * *

reactant: CCC(N)C1=C(C)SOC1
product: CC[C@H](N)[C@@H](C=O)C(C)=S
reaction energy: -0.47 ± 0.03 eV
barrier: 2.75 ± 0.09 eV

reactant: CCC(N)C1=C(C)SOC1
product: CC1=CCOS1.CCC=N
reaction energy: 0.92 ± 0.03 eV
barrier: 3.23 ± 0.09 eV